Loss of hydrogen fluoride, calculated barrier and reaction energy (gas phase, no zero-point energy; products apart; closed-shell steps only; from a machine-learned potential)

(barrier, reaction energy; kcal/mol)
CCC(F)(CF)CP → C/C=C(\CF)CP.F: 60 ± 1, 15 ± 1
CCC(F)(CF)CP → CC/C(=C\F)CP.F: 62 ± 1, 15 ± 1
CC1(C)CC1(O)F → CC1(C)CC1=O.F: 51 ± 1, 19 ± 1
C[C@H](C=N)[C@]1(C)[C@H](F)[C@H]1CN → C[C@H](C=N)[C@]1(C)C=C1CN.F: 82 ± 1, 34 ± 1
CC1(F)CCC(=S)C1=N → C=C1CCC(=S)C1=N.F: 57 ± 1, 15 ± 1
C=CC(=C)SC1=COC(F)P1 → C=CC(=C)Sc1cocp1.F: 45 ± 1, -4 ± 1
COC(Cl)C#CC(C)(C)F → C=C(C)C#CC(Cl)OC.F: 60 ± 1, 13 ± 1
CC(O)(F)CF → CC1(F)CO1.F: 70 ± 1, 28 ± 1
O=C(F)C(F)(Br)C[SiH3] → F.O=C(F)/C(Br)=C\[SiH3]: 63 ± 1, 11 ± 1
NC1CS/C(=N/F)N1 → F.NC1CSN=C=N1: 50 ± 2, 9 ± 1
C=C(F)C(C)(O)NC → C#CC(C)(O)NC.F: 76 ± 1, 28 ± 1
CCC(F)(CF)CP → CCC1(F)CPC1.F: 85 ± 2, 4 ± 1
O=C(F)C(F)(Br)C[SiH3] → F.O=C1[SiH2]CC1(F)Br: 76 ± 1, 25 ± 1
CCC(F)(CF)CP → CC/C(=C/F)CP.F: 62 ± 1, 14 ± 1
CC[C@H](N)[C@](O)(F)CO → CC/C(N)=C(\O)CO.F: 53 ± 1, 20 ± 1
C/C=C/[C@H](O)[C@](C)(O)OF → C/C=C/C(O)C(=O)OC.F: 41 ± 1, -76 ± 1
CONCC(C)(F)OP → CON/C=C(/C)OP.F: 57 ± 1, 19 ± 1